Calculated relative energies of isomers, kcal/mol (electronic energies, gas phase; best shapes found; ±0.6 kcal/mol)

C[C@H](F)C(=O)[C@@H]([SiH3])CC=N  0.0
C/C(F)=C1\O[C@H](N)C[C@@H]1[SiH3]  2.1
C/C(F)=C(\O)C([SiH3])CC=N  11.4
C/C(F)=C(\OC=N)C(C)[SiH3]  14.7

---

C/N=C(/C)ON  0.0
C=C(NC)ON  9.2
C/[NH+]=C(\C)O[NH-]  24.4

---

CC(=O)NC#N  0.0
C/C(O)=N\C#N  4.5
C=C(O)N=C=N  25.7

---

CC(SC(=O)Br)C(=O)F  0.0
CC(SC(=O)F)C(=O)Br  2.1
CC(OC(=S)Br)C(=O)F  16.9
C/C(SC(=O)Br)=C(/O)F  17.3